Isomers, calculated energies in kcal/mol (electronic energies, gas phase; best shapes found; ±0.6 kcal/mol)

C[C@@H]1P[C@@]1(C)BC#N < C/C(P)=C(\C)BC#N < C=C(P)/C(C)=[BH-]\C#[NH+] < CC1=[BH-]C#[N+]C1(C)P
0.0, 9.8, 44.6, 63.2

CC/N=C(\S)CCC(N)=S < CCN1SC(N)CC=C1S < C/C=C(/S)N(CC)SC=N < CCN(S)/C(S)=C\C=C\N ≈ CC[N+]1([S-])C(S)=CCC1N < CC[NH+]1SC(N)CC=C1[S-]
0.0, 18.8, 33.1, 33.7, 33.7, 40.8

O=COCCCl < ClC1OCCO1 < OCCO[C]Cl
0.0, 12.2, 59.1

N=C(N)CCC(=O)O < NC1=NC(O)(O)CC1 < N=C1CCC(O)(O)N1 < N=C(N)CC=C(O)O
0.0, 5.7, 9.3, 20.2